Isomers, calculated energies in eV (gas phase, electronic energies; best shapes found; machine-learned potential, ±0.02 eV)

isomer,energy
N=CCC/C=C/CF,0.00
N=CCC/C=C\CF,0.09
C=CC(CF)/N=C/C,0.09
C=CNC(C=C)CF,0.35

isomer,energy
C=CNC1CCC[Si]1(C)C,0.00
C=CC(/N=C/C)[Si](C)(C)C,0.24
C=CNC(C=C)[Si](C)(C)C,0.54

isomer,energy
C=C(F)/C(F)=C\C=N,0.00
N/C=C1\CC(F)=C1F,0.62
C=C(F)C(F)=C=CN,0.76
C/C(F)=C(/F)C#CN,0.81
CC1(F)C(F)=C1C=N,1.40

isomer,energy
C[C@]12CCCC[C@H]1[C@@H](Br)S2,0.00
CC1=CCCC[C@H]1[C@H](S)Br,0.12
C=C[C@H]([C@@H](C)C=C)[C@H](S)Br,1.21

isomer,energy
CCCC(=S)C(C)(C)C,0.00
CC/C=C(\S)C(C)(C)C,0.12
C=CCC(S)C(C)(C)C,0.26
CCCC1(S)CC1(C)C,0.45

isomer,energy
C/C(O)=C(/N)C#N,0.00
CC(N)(C#N)C=O,0.31
CC(O)C(=N)C#N,0.39
N#C[C@]1(N)C[C@H]1O,0.92
N=C=C(N)CC=O,1.44